Calculated start, saddle point and product (gas phase, electronic energies; from a machine-learned potential, ±0.8 kcal/mol)

C=C=C=NON(O)C/C=C\C → C=C(C#N)ON(O)C/C=C\C ([1,3] shift of a group)

Reactant (Å):
C -2.1 -1.3 5.1
C -1.4 -1.2 4.0
C -0.7 -1.1 2.9
N 0.0 -1.0 2.0
O -0.6 -0.7 0.8
N 0.4 -0.6 -0.3
O 0.6 -2.0 -0.6
C -0.4 -0.1 -1.4
C 0.5 0.1 -2.6
C 1.2 1.2 -2.9
C 1.2 2.5 -2.2
H -1.6 -1.5 6.1
H -3.2 -1.2 5.1
H 1.4 -2.2 -0.1
H -0.7 0.9 -1.0
H -1.3 -0.7 -1.6
H 0.6 -0.8 -3.2
H 1.8 1.1 -3.8
H 2.2 2.7 -1.9
H 0.6 2.5 -1.3
H 0.9 3.3 -2.8

Transition state (Å), 13 kcal/mol above it:
C -1.7 -2.2 4.9
C -1.1 -1.4 4.1
C -0.5 -0.6 3.2
N 0.1 0.1 2.4
O -1.0 -0.2 0.9
N -0.1 -0.4 -0.1
O -0.1 -1.8 -0.4
C -0.6 0.3 -1.3
C 0.3 0.1 -2.5
C 1.2 1.0 -2.9
C 1.4 2.4 -2.4
H -1.2 -2.3 5.9
H -2.5 -2.8 4.7
H 0.8 -2.0 -0.1
H -0.7 1.3 -1.0
H -1.6 -0.1 -1.6
H 0.3 -0.8 -3.0
H 1.8 0.8 -3.8
H 2.5 2.5 -2.1
H 0.8 2.6 -1.5
H 1.2 3.2 -3.1

Product (Å), at -68 kcal/mol:
C -1.2 -1.0 3.5
C -0.7 -0.4 2.4
C 0.5 0.4 2.5
N 1.5 1.0 2.7
O -1.3 -0.4 1.2
N -0.3 -0.6 0.2
O -0.2 -2.0 0.0
C -1.0 -0.2 -1.0
C -0.1 -0.3 -2.2
C 0.9 0.6 -2.5
C 1.2 1.8 -1.8
H -0.7 -0.9 4.5
H -2.1 -1.6 3.4
H 0.7 -2.2 0.5
H -1.2 0.9 -0.8
H -1.9 -0.7 -1.1
H -0.2 -1.2 -2.8
H 1.5 0.4 -3.4
H 2.3 1.8 -1.5
H 0.6 2.0 -0.9
H 1.1 2.7 -2.5

Bond lengths, start to saddle to product (Å; atoms in order): N4–O5 1.40, 1.85, 3.44; C2–O5 3.37, 3.41, 1.37